Easiest reactions found, calculated (gas phase, electronic energies; products apart; machine-learned potential)

# C[C@](O)(S)C[C@@H](S)CF

| product | barrier (kJ/mol) | reaction energy (kJ/mol) |
|---|---|---|
| CC(=S)CC(S)CF.O | 185 ± 3 | 51 ± 3 |
| CC(O)=S.CC(S)CF | 323 ± 3 | 31 ± 3 |
| C.OC(=S)CC(S)CF | 372 ± 9 | 27 ± 3 |